Computed reactions, easiest found (gas phase, no zero-point energy; reactants and products apart; closed-shell steps only; from a machine-learned potential)

From CCS[C@@H]1C=C(CN)C[C@@H]1C

| product | barrier (kcal/mol) | reaction energy (kcal/mol) | kind |
|---|---|---|---|
| CC=S.C[C@@H]1C=C[C@@H](CN)C1 | 45.6 ± 0.8 | 23.3 ± 0.8 |  |
| C=C1C=C(SCC)C(C)C1.N | 78.0 ± 0.8 | 5.8 ± 0.8 | loss of ammonia |
| CC/C=C(\C=C\SCC)CN | 89.8 ± 0.8 | 14.3 ± 0.8 |  |
| C=CC/C(=C\CSCC)CN | 104.0 ± 0.8 | 20.3 ± 0.8 |  |

---

From CC(O)(CN)N/N=C/S

| product | barrier (kcal/mol) | reaction energy (kcal/mol) | kind |
|---|---|---|---|
| CC(=O)CN.N/N=C/S | 45.1 ± 0.6 | 13.0 ± 0.6 |  |
| C/C(CN)=N\N=C\S.O | 52.5 ± 0.7 | 7.5 ± 0.6 | loss of water |
| C/C(CN)=N/N=C/S.O | 54.1 ± 0.7 | 8.5 ± 0.6 | loss of water |

---

From CC#CN1CO1.CC(S)C(N)=O

| product | barrier (kcal/mol) | reaction energy (kcal/mol) | kind |
|---|---|---|---|
| C=O.CC#CNSC(C)C(N)=O | 22.1 ± 2.2 | -40.7 ± 0.8 |  |
| C=C=C(N1CO1)[C@@](N)(O)[C@@H](C)S | 39.2 ± 0.8 | -4.5 ± 0.8 | addition |

---

From C[C@@H](O)[C@H](S)N(C)C

| product | barrier (kcal/mol) | reaction energy (kcal/mol) | kind |
|---|---|---|---|
| C[C@@H](O)[C@H]([S-])[NH+](C)C | 33.0 ± 0.6 | 12.9 ± 0.6 | [1,3] hydrogen shift |
| C[C@H](S)[C@@H](O)N(C)C | 64.0 ± 0.6 | -0.5 ± 0.6 |  |
| C[C-](O)C(S)[NH+](C)C | 69.3 ± 0.6 | 65.5 ± 0.6 | [1,3] hydrogen shift |
| C=CC(S)N(C)C.O | 75.5 ± 0.6 | 18.7 ± 0.6 | loss of water |
| CC=O.CN(C)CS | 96.3 ± 0.6 | 16.2 ± 0.6 | loss of acetaldehyde |

---

From CN(CN)CC(O)CO

| product | barrier (kcal/mol) | reaction energy (kcal/mol) | kind |
|---|---|---|---|
| C=N.CNCC(O)CO | 60.0 ± 0.6 | 20.7 ± 0.6 |  |
| CN(/C=C\CO)CN.O | 77.0 ± 0.7 | 16.7 ± 0.6 | loss of water |
| C=NCC(O)CO.CN | 80.2 ± 0.6 | 17.8 ± 0.6 | loss of methylamine |
| CN(C)CN.O=CCO | 93.0 ± 0.6 | 18.4 ± 0.6 |  |
| C=O.CN(CN)CCO | 105.5 ± 0.6 | 25.4 ± 0.6 | loss of formaldehyde |

---

From CC[C@@]1(N)CC[C@@H](C)S1

| product | barrier (kcal/mol) | reaction energy (kcal/mol) | kind |
|---|---|---|---|
| CCC(=N)CCC(C)S | 43.2 ± 0.6 | 14.6 ± 0.6 |  |
| CC/C(N)=C\CC(C)S | 55.5 ± 0.7 | 15.5 ± 0.6 |  |
| C=CCCC(N)(S)CC | 70.9 ± 0.7 | 22.7 ± 0.6 |  |
| C=C.CC1CC[C-]([NH3+])S1 | 89.1 ± 0.6 | 87.3 ± 0.6 | loss of ethylene |
| CC.CC1CCC(=N)S1 | 101.3 ± 0.6 | 12.3 ± 0.6 | loss of ethane |
| CCC(=N)SC(C)CC | 105.2 ± 0.6 | 9.8 ± 0.6 |  |

---

From CC1(NCO)CO1

| product | barrier (kcal/mol) | reaction energy (kcal/mol) | kind |
|---|---|---|---|
| C/C(CO)=N\CO | 36.3 ± 0.5 | -11.1 ± 0.5 |  |
| CC(C=O)NCO | 40.3 ± 0.5 | -12.5 ± 0.5 |  |
| C=O.CC1(N)CO1 | 47.4 ± 0.5 | 18.9 ± 0.5 | loss of formaldehyde |
| C=NC1(C)CO1.O | 61.2 ± 0.5 | 14.5 ± 0.5 | loss of water |

---

From BrC1=CCS1.O=CSC#CF

| product | barrier (kcal/mol) | reaction energy (kcal/mol) | kind |
|---|---|---|---|
| O=C[S+]1[C-]=C(F)C2(Br)SCC12 | 22.2 ± 0.8 | -12.8 ± 0.8 | [3+2] cycloaddition |
| O=CS[C]C1(F)CC=C(Br)S1 | 38.7 ± 2.1 | -28.8 ± 0.8 |  |
| O[C@@H](SC#CF)[C@@]1(Br)C=CS1 | 39.9 ± 0.8 | -11.4 ± 0.8 | addition |

---

From C=C(/N=C/F)C(=C)/C(C)=C/C

| product | barrier (kcal/mol) | reaction energy (kcal/mol) | kind |
|---|---|---|---|
| C/C=C(\C)C1=C(/N=C/F)CC1 | 43.9 ± 0.8 | 0.4 ± 0.8 | ring closure (ring of 4) |

---

From CB1[C@@H]2[C@@H](C)[C@H]12

| product | barrier (kcal/mol) | reaction energy (kcal/mol) | kind |
|---|---|---|---|
| CB=C/C=C/C | 31.9 ± 0.4 | 8.0 ± 0.4 |  |
| CBC1C=C1C | 58.3 ± 0.4 | 23.0 ± 0.4 |  |
| C=B[C@@H]1C[C@H]1C | 68.5 ± 0.4 | 12.4 ± 0.4 |  |

---

From C/C(Br)=C/CO.C/C=C\C=S

| product | barrier (kcal/mol) | reaction energy (kcal/mol) | kind |
|---|---|---|---|
| C[C@@H]1C=CS[C@H](CO)[C@]1(C)Br | 18.8 ± 0.8 | -38.8 ± 0.8 | [4+2] cycloaddition |

---

From C/C=[BH-]/[SiH]=[NH+]/C

| product | barrier (kcal/mol) | reaction energy (kcal/mol) | kind |
|---|---|---|---|
| C=[NH+][SiH2]/[BH-]=C/C | 52.6 ± 0.4 | 24.6 ± 0.4 | [1,3] hydrogen shift |
| CB/C=[SiH]\NC | 70.5 ± 0.4 | -17.4 ± 0.4 |  |